Lowest calculated barriers found (electronic energies, gas phase; products apart; from a machine-learned potential)

C=C=C(C)C(S)C(=C=C)CCl
→ C=C=C(C)C=S.CC#CCCl: Ea = 195 ± 3 kJ/mol, reaction energy +74 ± 3 kJ/mol
→ C=C=C(CCl)C1SC(C)=C1C: Ea = 228 ± 9 kJ/mol, reaction energy -82 ± 3 kJ/mol

---

CCC/C(C)=C(\C)C(C)=O
→ C=C(CCC)/C(C)=C(/C)O: Ea = 129 ± 2 kJ/mol, reaction energy +46 ± 2 kJ/mol  ([1,5] hydrogen shift)
→ C=C.C=C(C)C(C)C(C)=O: Ea = 254 ± 2 kJ/mol, reaction energy +107 ± 2 kJ/mol  (loss of ethylene)
→ C.C=C(CCC)C(C)=C=O: Ea = 336 ± 2 kJ/mol, reaction energy +94 ± 2 kJ/mol  (loss of methane)

---

C=C1OC(C)=C1C
→ C=C=C(C)C(C)=O: Ea = 121 ± 1 kJ/mol, reaction energy -59 ± 1 kJ/mol  (ring opening)